Calculated reactions, lowest barriers found (electronic energies, gas phase; products apart; from a machine-learned potential, ±0.6 kcal/mol)

reactant: C/C(O)=C(\F)C(=O)O
product: CC(=O)C(F)=C=O.O
reaction energy: 41.6 kcal/mol
barrier: 39.2 kcal/mol

reactant: C/C(O)=C(\F)C(=O)O
product: CC(=O)C(F)C(=O)O
reaction energy: 1.6 kcal/mol
barrier: 63.5 kcal/mol

reactant: C/C(O)=C(\F)C(=O)O
product: C=C(O)C(F)=C(O)O
reaction energy: 31.1 kcal/mol
barrier: 93.2 kcal/mol

reactant: C/C(O)=C(\F)C(=O)O
product: C=C(O)C(F)=C=O.O
reaction energy: 55.9 kcal/mol
barrier: 101.4 kcal/mol